Calculated reaction energies (gas phase, electronic energies; products apart; ±0.6 kcal/mol)

# C=C=C(C=C)[Si-]=[OH+]
* C=CC#CC.[O+]#[Si-], reaction energy 7.3 kcal/mol
* C=C=C=CC.[O+]#[Si-], reaction energy 17.9 kcal/mol
* C#C.CC#C[Si-]=[OH+], reaction energy 35.6 kcal/mol
# CCC(=N)CN=C(C)C
* C=NC(C)C.CCC#N, reaction energy 9.7 kcal/mol
* C=[NH+][C-](C)C.CCC#N, reaction energy 39.6 kcal/mol
* CC.CC(C)=NCC#N, reaction energy 8.2 kcal/mol